Easiest reactions found, calculated (gas phase, no zero-point energy; relative to separate molecules; from a machine-learned potential, ±2 kJ/mol)

{
  "reactant": "C=Cc1ccco1.c1ccoc1",
  "reactions_kj_mol": [
    {
      "product": "C1=C[C@H]2O[C@@H]1C[C@@H]2c1ccco1",
      "barrier": 101,
      "reaction_energy": -39,
      "type": "[4+2] cycloaddition"
    },
    {
      "product": "C1=C[C@H]2C(=CC[C@H]3C=CO[C@@H]23)O1",
      "barrier": 150,
      "reaction_energy": -35,
      "type": "[4+2] cycloaddition"
    },
    {
      "product": "C=C=C1OC=C[C@H]1[C@H]1C=COC1",
      "barrier": 274,
      "reaction_energy": 117,
      "type": "addition"
    }
  ]
}
{
  "reactant": "OCCc1ccco1.c1ccoc1",
  "reactions_kj_mol": [
    {
      "product": "OCC[C@]12OC=C[C@H]1[C@H]1C=C[C@@H]2O1",
      "barrier": 136,
      "reaction_energy": 9,
      "type": "[4+2] cycloaddition"
    },
    {
      "product": "OCCC1(c2ccoc2)C=CCO1",
      "barrier": 241,
      "reaction_energy": -3,
      "type": "addition"
    }
  ]
}